Isomers, calculated energies in kJ/mol (electronic energies, gas phase; best shapes found; ±2 kJ/mol)

C[C@@H]1C[C@H](N)C[C@]1(C)Cl < CC(C)C(C)(Cl)CC=N < CC(CC=N)C(C)(C)Cl
0, 51, 54

---

OC(C[SiH3])c1cccs1 < O[C@@H]1C[SiH2][C@]12C=CCS2 < O[C@@H]1[C@@H]([SiH3])[C@]12C=CCS2
0, 61, 121

---

CS(=O)(=O)CC(O)CCl < C=S(=O)(O)CC(O)CCl < CS(=O)(O)=CC(O)CCl < CS1(=O)(O)CC(CCl)O1
0, 194, 198, 199

---

CC1=C(S)C=NCC1 < CC1=C(S)CNC=C1 < CC1=CCNC=C1S < CC1=C([S-])C=[NH+]CC1
0, 6, 11, 67

---

C=C1OCC1NC#N < C=C1OCC1C1=NN1 < C1O[C@@H]2C[C@]12C1=NN1 < C=C1OC/C1=C1\[N-][NH2+]1 < C#COCC=C1NN1
0, 208, 269, 287, 314

---

BOC(=C)CCC(C)=O < BO[C@@]1(C)C[C@@H]1C(C)=O < BOC(=C)C/C=C(\C)O < BO[C@H]1C[C@H](C(=C)O)C1 < BO[C@@]1(C)C[C@@H]1C(=C)O < BO[C@@]12C[C@@H]1[C@@](C)(O)C2
0, 21, 49, 69, 79, 115

---

O=C1ON(O)CC1O < O=CC(O)C[N+](=O)[O-] < O=CC(O)CON=O < O=CC(O)/C=[N+](\[O-])O < O=CC(O)/C=[N+](/[O-])O
0, 43, 50, 94, 104

---

C/C(Br)=N\C#N < C=C(Br)N=C=N < N=C1CC(Br)=N1 < C=C=NC(=N)Br
0, 37, 74, 84

---

CC(N)C1=NN=C(S)OCN1 < C[C@@H](N)[C@]1(/N=N/C(=O)S)CN1 < C[C@@H](N)[C@@]12N[C@@H]1N2/N=C(\O)S
0, 74, 220

---

O=CCC(O)c1ccccc1 < O[C@@H]1C[C@H](c2ccccc2)O1 < O=C1C[C@@H](O)C2=CCC=C[C@@H]12 < O=C[C@@H]1[C@@H](O)[C@]12C=CC=CC2 < O=CC[C@@H]1O[C@@]12C=CC=CC2 < O[C@@H]1C[C@@H]2O[C@H]3C=C[C@@H]2C=C13
0, 43, 59, 165, 185, 316